Computed reactions and their energies (gas phase, no zero-point energy; products apart; closed-shell steps only; machine-learned potential, ±0.03 eV)

reaction, reaction energy (eV)
C=C(C(C)C)[C@@H](C)[C@H](C)CF>>C/C=C(\C)C(C)C.C=CCF  +1.08